Loss of methanethiol: 5 computed examples (gas phase, electronic energies; products apart; closed-shell steps only; machine-learned potential)

reaction energy, barrier in kcal/mol
- CS[C@@H](C)C[C@H](P)C(=O)F → C=CCC(P)C(=O)F.CS: 25.6 ± 0.7, 77.6 ± 0.8
- COC(S)B(C)N → CB(N)C=O.CS: 11.5 ± 0.5, 79.5 ± 0.5
- CSC1(C)COCS1 → C=C1COCS1.CS: 23.6 ± 0.6, 65.9 ± 2.1
- C=C(S)C(N)(CC)SC → C=C(S)C(=N)CC.CS: 14.4 ± 0.6, 47.2 ± 0.6
- C/N=C(/NC)SC → CN=C=NC.CS: 22.8 ± 0.5, 51.2 ± 0.5